Calculated barriers (electronic energies, gas phase; machine-learned potential, ±0.7 kcal/mol)

NC/C(=C\CCO)OCO
- C=O.NCC(=O)CCCO: Ea = 33.0 kcal/mol
- C=O.NC/C(O)=C\CCO: Ea = 48.4 kcal/mol
- C/C=C(\CN)OCO.C=O: Ea = 90.7 kcal/mol